[R]C=CCCl with cyanomethanide (addition): calculated barriers for 9 substituents R (gas phase, electronic energies; relative to the pair in contact; lowest routes found; machine-learned potential, ±3 kJ/mol)

R = chloro: Cl/C=C/CCl.[CH2-]C#N → N#CCC([CH-]Cl)CCl

barrier, reaction energy (kJ/mol)
propynyl: 22, -45
2-furyl: 25, -41
difluoromethyl: 42, -55
chloro: 47, -23
propargyl: 58, 30
H: 58, 31
ethyl: 79, 56
cyclopropyl: 88, 41
methoxy: 102, 56